Computed reactions, easiest found (gas phase, no zero-point energy; relative to separate molecules; products apart, ions in contact; closed-shell steps only)

Reactant: N=NN=C=C=NC(N)=O
Product: N#CC#[N+]C(N)=O.[N-]=N
Barrier: 5.6 ± 0.6 kcal/mol
Reaction energy: -3.7 ± 2.1 kcal/mol

Reactant: N=NN=C=C=NC(N)=O
Product: N#C/C=N\N=N.N=C=O
Barrier: 25.7 ± 0.6 kcal/mol
Reaction energy: -26.6 ± 0.7 kcal/mol

Reactant: N=NN=C=C=NC(N)=O
Product: N=C=C=NN=N.N=C=O
Barrier: 51.3 ± 0.6 kcal/mol
Reaction energy: 15.3 ± 0.6 kcal/mol


Reactant: C#CCCC1(C)OCC[SiH2]1
Product: C[C@@]12CCC=C[Si@@H]1CCO2
Barrier: 56.8 ± 0.7 kcal/mol
Reaction energy: -40.9 ± 0.7 kcal/mol

Reactant: C#CCCC1(C)OCC[SiH2]1
Product: C#CC/C=C(\C)[SiH2]CCO
Barrier: 65.0 ± 0.7 kcal/mol
Reaction energy: 7.0 ± 0.7 kcal/mol

Reactant: C#CCCC1(C)OCC[SiH2]1
Product: C#CCCC(C)(O)[SiH2]C=C
Barrier: 74.9 ± 0.7 kcal/mol
Reaction energy: 10.0 ± 0.7 kcal/mol

Reactant: C#CCCC1(C)OCC[SiH2]1
Product: C#CCCC1(C)[OH+]CC[SiH-]1
Barrier: 76.5 ± 0.7 kcal/mol
Reaction energy: 61.8 ± 0.7 kcal/mol


Reactant: C=NOCCN.FC#CS
Product: NCCONCC(F)=C=S
Barrier: 11.9 ± 0.7 kcal/mol
Reaction energy: -37.1 ± 0.7 kcal/mol

Reactant: C=NOCCN.FC#CS
Product: CN(OCCN)C(F)=C=S
Barrier: 16.3 ± 0.7 kcal/mol
Reaction energy: -34.5 ± 0.7 kcal/mol

Reactant: C=NOCCN.FC#CS
Product: CN(OCCN)SC#CF
Barrier: 76.3 ± 0.7 kcal/mol
Reaction energy: -6.7 ± 0.7 kcal/mol


Reactant: CC1(COC=S)CN1
Product: CC12COC([S-])[NH+]1C2
Barrier: 23.2 ± 0.6 kcal/mol
Reaction energy: 22.2 ± 0.6 kcal/mol

Reactant: CC1(COC=S)CN1
Product: C=S.CC1(C=O)CN1
Barrier: 70.5 ± 0.6 kcal/mol
Reaction energy: 20.6 ± 0.6 kcal/mol

Reactant: CC1(COC=S)CN1
Product: C=C(CN)COC=S
Barrier: 72.7 ± 0.6 kcal/mol
Reaction energy: -6.2 ± 0.6 kcal/mol

Reactant: CC1(COC=S)CN1
Product: C/N=C(/C)COC=S
Barrier: 73.5 ± 0.6 kcal/mol
Reaction energy: -7.2 ± 0.6 kcal/mol

Reactant: CC1(COC=S)CN1
Product: CC1(CO)CN1C=S
Barrier: 92.3 ± 0.6 kcal/mol
Reaction energy: -0.4 ± 0.6 kcal/mol


Reactant: CC(F)=S.ClC1=CC=C=N1
Product: FC(=S)CC1C=CC(Cl)=N1
Barrier: -1.3 ± 2.1 kcal/mol
Reaction energy: -88.9 ± 2.1 kcal/mol

Reactant: CC(F)=S.ClC1=CC=C=N1
Product: C=C(F)SC1(Cl)C=C[C]N1
Barrier: 21.8 ± 2.1 kcal/mol
Reaction energy: -36.7 ± 2.1 kcal/mol


Reactant: C/C(F)=C(/C)S.O=C=C(S)NO
Product: C[C@@H](S)[C@@](C)(F)C(=O)/C(S)=N\O
Barrier: 30.9 ± 0.8 kcal/mol
Reaction energy: -38.5 ± 0.8 kcal/mol

Reactant: C/C(F)=C(/C)S.O=C=C(S)NO
Product: C[C@@]1(F)[C@@](C)(S)C(=O)[C@]1(S)NO
Barrier: 31.5 ± 0.9 kcal/mol
Reaction energy: -29.1 ± 0.8 kcal/mol

Reactant: C/C(F)=C(/C)S.O=C=C(S)NO
Product: C=C(F)[C@@](C)(S)[C@@](S)(C=O)NO
Barrier: 52.4 ± 2.2 kcal/mol
Reaction energy: -18.1 ± 0.8 kcal/mol


Reactant: CO[C@@]1(C(=O)F)C[C@H]1C
Product: C=CC/C(OC)=C(/O)F
Barrier: 72.2 ± 0.7 kcal/mol
Reaction energy: 20.6 ± 0.6 kcal/mol

Reactant: CO[C@@]1(C(=O)F)C[C@H]1C
Product: C=C(C)/C(OC)=C(\O)F
Barrier: 74.1 ± 2.1 kcal/mol
Reaction energy: 19.4 ± 0.6 kcal/mol

Reactant: CO[C@@]1(C(=O)F)C[C@H]1C
Product: C[C@H]1CO[C@H](C(=O)F)C1
Barrier: 98.4 ± 0.7 kcal/mol
Reaction energy: -22.7 ± 0.6 kcal/mol


Reactant: C=NOCN.N=c1oocc1Br
Product: C=NOCNC(=N)/C(Br)=C\OO
Barrier: 41.5 ± 0.8 kcal/mol
Reaction energy: -2.5 ± 0.8 kcal/mol

Reactant: C=NOCN.N=c1oocc1Br
Product: C=NOCNC1(N)OOC=C1Br
Barrier: 42.9 ± 0.9 kcal/mol
Reaction energy: -11.1 ± 0.8 kcal/mol

Reactant: C=NOCN.N=c1oocc1Br
Product: C=NOCN[C@@H]1OOC(=N)[C@H]1Br
Barrier: 49.0 ± 0.8 kcal/mol
Reaction energy: -15.7 ± 0.8 kcal/mol

Reactant: C=NOCN.N=c1oocc1Br
Product: C=NOCNC1OOC(N)=C1Br
Barrier: 55.9 ± 0.8 kcal/mol
Reaction energy: -11.1 ± 0.8 kcal/mol